Substitution at oxygen, calculated barrier and reaction energy (gas phase, electronic energies; relative to the pair in contact; products in contact; closed-shell steps only)

(barrier, reaction energy; kJ/mol)
COS(C)(=O)=O.C[S-] → COS(C)=O.CS[O-]: 287 ± 2, 136 ± 2
COS(C)(=O)=O.[Cl-] → COCl.CS(=O)[O-]: 308 ± 2, 273 ± 2
CS(=O)(=O)OC[N+](=O)[O-].[N-]=[N+]=[N-] → CS(=O)(=O)OCN=O.[N-]=NN=O: 220 ± 4, 188 ± 4
COS(C)(=O)=O.[C-]#N → COS(C)=O.N#C[O-]: 269 ± 3, -68 ± 2
COS(C)(=O)=O.O=N[O-] → COON=O.CS(=O)[O-]: 359 ± 3, 321 ± 3
CS(=O)(=O)OCc1cccs1.[C-]#N → CS(=O)OCc1cccs1.N#C[O-]: 254 ± 4, -57 ± 4
COS(C)(=O)=O.[Br-] → COBr.CS(=O)[O-]: 305 ± 2, 271 ± 3
COS(C)(=O)=O.[C-]#N → COC#N.CS(=O)[O-]: 232 ± 2, 5 ± 2
CS(=O)(=O)OCCC(=O)O.[Cl-] → CS(=O)OCCC(=O)O.[O-]Cl: 384 ± 3, 303 ± 3